Loss of ethane, calculated (gas phase, no zero-point energy; closed-shell steps only; machine-learned potential)

(barrier; kJ/mol)
CCC1(OCO)C=CPC1 | CC.OCOC1=CC=PC1 | 269 ± 3
CCC(=O)C(F)N(CC)CS | CC.CCN1CSC(=O)C1F | 293 ± 3
CCCC=C(C)C | C=CC(=C)C.CC | 313 ± 8
CCC(=O)N=C(C)C | C=C(C)N=C=O.CC | 320 ± 2
CCC(O)(O)C(C)(P)CC | CC.CCC(C)(P)C(=O)O | 324 ± 3
CC[C@](C)(O)[C@H](C)/C=N/O | CC.CC(=O)C(C)/C=N/O | 380 ± 3
CC/C(CC(C)N)=N\C | C/N=C1/CC(C)N1.CC | 432 ± 3
CCC(N)(SOC)C1=CC1 | CC.COSC(=N)C1=CC1 | 442 ± 3
CCC1(NC)CCC=N1 | C/N=C1\CCC=N1.CC | 451 ± 3
CCC(N)C(F)F | CC.N=CC(F)F | 462 ± 2